Reactions found by calculation (electronic energies, gas phase; reactants and products apart)

CC=[C:1]=C[S:2][C:3](=O)Cl → C/C=[C:1](/C=[S:2])[C:3](=O)Cl ([1,3] shift of a group): broken S2–C3; formed C1–C3; activation energy 44.8 ± 0.6 kcal/mol   energy change -12.5 ± 0.6 kcal/mol

C[CH:1]=C=[CH:2][S:3]C(Cl)=[O:4] → C[CH:1](C#[CH:2])[O:4]C(Cl)=[S:3] ([3,3] sigmatropic shift): broken C2–S3; formed C1–O4; activation energy 46.5 ± 0.6 kcal/mol   energy change +20.0 ± 0.6 kcal/mol

CC=C=[CH:1][S:2][C:3](=O)[Cl:4] → CC=C=[CH:1][C:3](=O)[S:2][Cl:4] (rearrangement): broken C1–S2, C3–Cl4; formed C1–C3, S2–Cl4; activation energy 46.8 ± 0.6 kcal/mol   energy change +3.8 ± 0.6 kcal/mol

C[CH:1]=C=[CH:2][S:3][C:4](=O)[Cl:5] → C[CH:1](C#[CH:2])[Cl:5].O=[C:4]=[S:3] (fragmentation): broken C2–S3, C4–Cl5; formed C1–Cl5; activation energy 48.4 ± 0.6 kcal/mol   energy change -1.8 ± 0.6 kcal/mol

C[CH:1]=C=C[S:2][C:3](=O)Cl → C[C:1]#CC=[S:2].O=[CH:3]Cl (fragmentation): broken C1–H4, S2–C3; formed C3–H4; activation energy 67.2 ± 0.6 kcal/mol   energy change +27.9 ± 0.6 kcal/mol

---

C[C:1]#C[CH:2](F)Cl.OC1OS[C:4]1=[NH:3] → C[C:1](=C=[C:2](F)Cl)[NH:3][C@H:4]1SO[C@@H]1O (addition): broken C2–H5; formed C1–N3, H5–C4; activation energy 35.7 ± 0.8 kcal/mol   energy change -15.8 ± 0.8 kcal/mol

---

CC[C@H:1]1C(=O)[C@@H:2]1SC → CC/[CH:1]=C([O-])/[CH:2]=[S+]/C (ring opening): broken C1–C2; activation energy 23.1 ± 0.6 kcal/mol   energy change +9.9 ± 2.1 kcal/mol

CC[C@H:1]1[C:2](=O)[C@@H:3]1SC → CC/[CH:1]=[CH:3]/SC.[O+]#[C-:2] (retro-[2+1] cycloaddition): broken C1–C2, C2–C3; activation energy 31.0 ± 0.6 kcal/mol   energy change -17.6 ± 0.6 kcal/mol

CC[C@H:1]1[C:2](=O)[C@@H:3]1SC → CC/[CH:1]=[C:3](/SC)[CH:2]=O (rearrangement): broken C1–C2, C3–H4; formed C2–H4; activation energy 61.2 ± 0.6 kcal/mol   energy change -19.7 ± 0.6 kcal/mol

CC[C@H:1]1C(=O)[C@@H:2]1[S:3]C → CC[C:1]1=[CH:2]C1=O.C[SH:3] (loss of methanethiol): broken C1–H4, C2–S3; formed S3–H4; activation energy 63.6 ± 0.6 kcal/mol   energy change +22.7 ± 0.6 kcal/mol

---

CS/[N:3]=C\N=[O:4].NC([NH2:1])=[CH:2]CF → CS[N:3](/C=N/[OH:4])[CH:2](CF)C(N)=[NH:1] (addition): broken N1–H5; formed C2–N3, H5–O4; activation energy 25.6 ± 2.2 kcal/mol   energy change -37.0 ± 2.2 kcal/mol

CS/N=C\[N:4]=[O:5].FC[CH:3]=C([NH2:1])[NH2:2] → CS/N=C\[N:4]([CH:3](CF)C(=[NH:1])[NH2:2])[OH:5] (two become one): broken N1–H6, N2–H7; formed N2–H6, C3–N4, H7–O5; activation energy 45.1 ± 2.2 kcal/mol   energy change -33.6 ± 0.8 kcal/mol

---

O=[C:1]1C=C2NC2=C[S:2]1 → O=[C:1]=CC1=C(C=[S:2])N1 (ring opening): broken C1–S2; activation energy 25.5 ± 0.6 kcal/mol   energy change +21.6 ± 0.6 kcal/mol

O=C1C=[C:1]2[C:2](=CS1)[NH:3]2 → O=C1C=[C:1]=[N:3][CH:2]=CS1 (rearrangement): broken C1–C2, N3–H4; formed C2–H4; activation energy 45.2 ± 0.6 kcal/mol   energy change -26.9 ± 0.6 kcal/mol

O=C1C=[C:1]2N[C:2]2=[CH:3]S1 → O=C1C=[C:1]2N[C:2][CH:3]2S1 ([1,2] shift of a group): broken C1–C2; formed C1–C3; activation energy 50.5 ± 0.6 kcal/mol   energy change +6.9 ± 0.6 kcal/mol

C1=C2C(=CC(=[O:1])S1)[NH:2]2 → C1=C([OH:1])SC=C2C1=[N:2]2 ([1,5] hydrogen shift): broken N2–H3; formed O1–H3; activation energy 91.3 ± 0.6 kcal/mol   energy change +8.8 ± 0.6 kcal/mol

---

C/[CH:1]=C(/CF)[OH:2].CC1[CH:3]=[C:4]1CN → C[C@@H]1[CH2:3][C@:4]1(CN)[C@@H:1](C)C(CF)=[O:2] (addition): broken O2–H5; formed C1–C4, H5–C3; activation energy 26.6 ± 0.8 kcal/mol   energy change -54.8 ± 0.8 kcal/mol

---

CO[C:1](C(C)(P)[CH:3](C)C)=[C:2]=O → CO[C@:1]1([CH:2]=O)[C@](C)(P)[C:3]1(C)C (rearrangement): broken C3–H4; formed C1–C3, C2–H4; activation energy 39.7 ± 0.8 kcal/mol   energy change -4.9 ± 0.8 kcal/mol

CO[C:1](C(C)(C(C)C)[PH2:3])=[C:2]=O → CO[C@H:1]1[C@](C)(C(C)C)[PH:3]1.[O+]#[C-:2] (loss of carbon monoxide): broken C1–C2, P3–H4; formed C1–P3, C1–H4; activation energy 41.4 ± 0.8 kcal/mol   energy change -14.1 ± 0.8 kcal/mol

CO[C:1](C(C)(P)[CH:3](C)C)=[C:2]=O → CO[C@@:1]1([CH:2]=O)[C@](C)(P)[C:3]1(C)C (rearrangement): broken C3–H4; formed C1–C3, C2–H4; activation energy 42.0 ± 0.8 kcal/mol   energy change -4.4 ± 0.8 kcal/mol

COC(C(C)(C(C)C)[PH2:3])=[C:1]=[O:2] → COC1=[C:1]([OH:2])[PH:3]C1(C)C(C)C (rearrangement): broken P3–H4; formed C1–P3, O2–H4; activation energy 58.8 ± 0.8 kcal/mol   energy change -14.0 ± 0.8 kcal/mol

CO[C:1](=C=[O:2])[C:3](C)(C(C)C)[PH2:4] → CC(C)[C:3](C)=[PH:4].CO[C:1]#C[OH:2] (fragmentation): broken C1–C3, P4–H5; formed O2–H5; activation energy 63.9 ± 0.8 kcal/mol   energy change +52.6 ± 0.8 kcal/mol

CC(C)C(C)(P)[C:2](=C=[O:3])O[CH3:1] → CC(C)[C@@](C)(P)[C@H:2]1[C][O:3][CH2:1]O1 (rearrangement): broken C1–H4; formed C1–O3, C2–H4; activation energy 68.7 ± 0.8 kcal/mol   energy change +24.0 ± 0.8 kcal/mol

---

C[C@H]1N[C@@H](O)C[C@:2]1(C#[N:3])[BH2:1] → C[C@H]1N[C@@H](O)C[C:2]1=C=[N:3][BH2:1] ([1,3] shift of a group): broken B1–C2; formed B1–N3; activation energy 20.9 ± 0.7 kcal/mol   energy change -2.3 ± 0.7 kcal/mol

C[C@H]1N[C@@H:3](O)[CH2:2][C@]1(C#N)[BH2:1] → C[C@@H](/[NH+]=[CH:3]\O)[C@@]1(C#N)[BH2-:1][CH2:2]1 ([1,5] shift of a group): broken C2–C3; formed B1–C2; activation energy 44.7 ± 0.7 kcal/mol   energy change +27.1 ± 0.7 kcal/mol

C[C@@H]1[C@@](C#N)([BH2:1])C[C@H:2]([OH:3])[NH:4]1 → C[C@@H]1[C@](C#N)(C[CH:2]=[O:3])[BH2-:1][NH2+:4]1 (rearrangement): broken C2–N4, O3–H5; formed B1–N4, N4–H5; activation energy 45.0 ± 0.7 kcal/mol   energy change -13.4 ± 0.7 kcal/mol

B[C@@]1([C:1]#[N:2])C[C@H]([OH:3])N[C@@H]1C → B[C@@]12C[C@@H](N[C@@H]1C)[O:3][C:1]2=[NH:2] (rearrangement): broken O3–H4; formed C1–O3, N2–H4; activation energy 71.6 ± 0.7 kcal/mol   energy change +1.2 ± 0.7 kcal/mol

B[C@@]1(C#[N:1])C[C@H]([OH:2])N[C@@H]1C → B[C@@]12[C][NH:1][O:2][C@@H](C1)N[C@@H]2C (rearrangement): broken O2–H3; formed N1–O2, N1–H3; activation energy 85.1 ± 0.7 kcal/mol   energy change +73.5 ± 0.7 kcal/mol

---

C=CC/C(=C/C=[O:2])[OH:1] → C=CCC(/C=C\[OH:2])=[O:1] ([1,5] hydrogen shift): broken O1–H3; formed O2–H3; activation energy 3.4 ± 0.3 kcal/mol   energy change -0.3 ± 0.3 kcal/mol

O=C/[CH:4]=C(/C[CH:2]=[CH2:1])[OH:3] → O=C[CH:4]1C(=[O:3])C[CH2:2][CH2:1]1 (rearrangement): broken O3–H5; formed C1–C4, C2–H5; activation energy 73.3 ± 2.0 kcal/mol   energy change -15.1 ± 0.3 kcal/mol

---

CC(N(C(N)=[CH2:1])[SH:2])[SH:3] → CC(/[N+](=C(/N)[CH3:1])[S-:2])[SH:3] (rearrangement): broken S2–H4, S3–H5; formed C1–H5, S3–H4; activation energy 20.1 ± 0.6 kcal/mol   energy change -15.1 ± 0.6 kcal/mol

C=C(N)[N:1](S)[CH:2](C)[SH:3] → C=C(N)[NH:1]S.C[CH:2]=[S:3] (fragmentation): broken N1–C2, S3–H4; formed N1–H4; activation energy 41.3 ± 0.6 kcal/mol   energy change +19.5 ± 0.6 kcal/mol

CC(S)[N:2](C(N)=[CH2:1])[SH:3] → CC(S)/[N:2]=C(\N)[CH2:1][SH:3] ([1,3] shift of a group): broken N2–S3; formed C1–S3; activation energy 47.0 ± 2.1 kcal/mol   energy change -21.4 ± 0.6 kcal/mol

NC(=[CH2:1])[N:2](S)[CH:3](S)[CH3:4] → N/C([CH3:1])=[N:2]\S.S[CH:3]=[CH2:4] (fragmentation): broken N2–C3, C4–H5; formed C1–H5; activation energy 48.5 ± 0.6 kcal/mol   energy change +7.5 ± 0.6 kcal/mol

C=C([NH2:1])[N:2](S)C(C)S → C=C([NH-:1])[NH+:2](S)C(C)S ([1,3] hydrogen shift): broken N1–H3; formed N2–H3; activation energy 55.9 ± 0.6 kcal/mol   energy change +44.5 ± 0.6 kcal/mol

---

O=C=C1OCC[NH:1][CH:2]1[F:3] → O=C=C1OCC[N:1]=[CH:2]1.[FH:3] (loss of hydrogen fluoride): broken N1–H4, C2–F3; formed F3–H4; activation energy 28.5 ± 0.6 kcal/mol   energy change +3.8 ± 0.7 kcal/mol

O=[C:1]=C1C(F)N[CH2:4][CH2:3][O:2]1 → O=[CH:1]C(C(F)N[CH:4]=[CH2:3])=[O:2] (rearrangement): broken O2–C3, C4–H5; formed C1–H5; activation energy 53.0 ± 0.6 kcal/mol   energy change -11.1 ± 0.7 kcal/mol

F[CH:4]1[C:2](=C=[O:1])OCC[NH:3]1 → F/[CH:4]=[N:3]\CCO[C:2]#C[OH:1] (rearrangement): broken C2–C4, N3–H5; formed O1–H5; activation energy 76.2 ± 0.6 kcal/mol   energy change +42.1 ± 0.6 kcal/mol

O=C=[C:1]1OCC[NH:2][CH:3]1F → O=C=[CH:1]OCC/[N:2]=[CH:3]\F (rearrangement): broken C1–C3, N2–H4; formed C1–H4; activation energy 78.3 ± 0.6 kcal/mol   energy change +12.0 ± 0.6 kcal/mol

O=C=C1C(F)N[CH2:3][CH2:2][O:1]1 → O=C=C(C(F)N[CH:3]=[CH2:2])[OH:1] (rearrangement): broken O1–C2, C3–H4; formed O1–H4; activation energy 78.4 ± 0.6 kcal/mol   energy change +3.1 ± 0.7 kcal/mol

---

CC1(C)CCC1([NH2:1])[SH:2] → CC1(C)CCC1([NH3+:1])[S-:2] ([1,3] hydrogen shift): broken S2–H3; formed N1–H3; activation energy 32.1 ± 0.6 kcal/mol   energy change +21.7 ± 0.6 kcal/mol

CC1(C)CC[C:1]1([NH2:2])[SH:3] → CC1(C)CC[C:1]1=[NH:2].[SH2:3] (loss of hydrogen sulfide): broken C1–S3, N2–H4; formed S3–H4; activation energy 39.9 ± 0.6 kcal/mol   energy change +16.1 ± 0.6 kcal/mol

C[C:1]1(C)CC[C:2]1(N)[SH:3] → C[CH:1](C)CC[C:2](N)=[S:3] (rearrangement): broken C1–C2, S3–H4; formed C1–H4; activation energy 59.9 ± 0.6 kcal/mol   energy change -19.6 ± 0.6 kcal/mol

CC1(C)C[CH2:1][C:2]1(N)[SH:3] → CC(C)(C[CH3:1])[C:2](N)=[S:3] (rearrangement): broken C1–C2, S3–H4; formed C1–H4; activation energy 59.9 ± 0.6 kcal/mol   energy change -19.9 ± 0.6 kcal/mol

CC1(C)C[CH2:1][C:2]1(S)[NH2:3] → CC1(C)C[CH:1]=[C:2]1S.[NH3:3] (loss of ammonia): broken C1–H4, C2–N3; formed N3–H4; activation energy 75.4 ± 0.6 kcal/mol   energy change +19.0 ± 0.6 kcal/mol

CC1(C)C[CH2:1][C:2]1(S)[NH2:3] → CC(C)(C[CH3:1])[C:2](S)=[NH:3] (rearrangement): broken C1–C2, N3–H4; formed C1–H4; activation energy 89.5 ± 0.6 kcal/mol   energy change -9.3 ± 0.6 kcal/mol